Loss of water: 6 computed examples (electronic energies, gas phase; closed-shell steps only)

barrier in kcal/mol
NC(O)/C(=C/O)CO | C=C(C=O)C(N)O.O | 32.4 ± 0.6
NC=C=C(O)CS | N=CC#CCS.O | 48.4 ± 0.5
C#C[C@H](C(N)=O)[C@H](O)NC=C | C#CC(/C=N/C=C)C(N)=O.O | 64.7 ± 0.8
CC[C@H]1[C@H](NC)N1O | CCC1=NC1NC.O | 67.1 ± 0.6
CCCCCC(C)O | C=CCCCCC.O | 69.4 ± 0.3
C/C=C/C(O)(CO)OC | CC=C=C(CO)OC.O | 78.1 ± 0.4